Isomers by computed energy, kJ/mol (gas phase, electronic energies; best shapes found; ±1.7 kJ/mol)

isomer,energy
C=C(C)C(=S)Cl,0
CC(=C=S)CCl,28
CC#CSCCl,92
CC1=C(S)C1Cl,118
CC1=C(CCl)S1,128
SC1=C(CCl)C1,155

isomer,energy
O=CC1=CCC(=O)CCO1,0
C=CC(=O)CCC(=O)C=O,4
C=CC1(O)CC=C(C=O)O1,27
C=C/C(O)=C/CC(=O)C=O,32
O=C=C1CCC(=O)CCO1,57
C=CC1(O)CCC(=C=O)O1,85
O=CC12CCC(=CCO1)O2,130